Computed reactions, easiest found (electronic energies, gas phase; reactants and products apart; closed-shell steps only)

NNC1NO1.O=CC1NCS1

| product | barrier (kJ/mol) | reaction energy (kJ/mol) | kind |
|---|---|---|---|
| NN([C@H]1NO1)[C@H](O)[C@H]1NCS1 | 161 ± 3 | -64 ± 3 | addition |

---

C#CCC(=C)C(C)(F)CC

| product | barrier (kJ/mol) | reaction energy (kJ/mol) | kind |
|---|---|---|---|
| C#CCC(=C)C(=C)CC.F | 238 ± 3 | +62 ± 3 | loss of hydrogen fluoride |
| C#CC/C(C)=C(\C)F.C=C | 255 ± 3 | +111 ± 3 | loss of ethylene |
| C=C(C1C=C1)C(C)(F)CC | 305 ± 3 | +78 ± 3 |  |
| C#CC[C@]1(C)CC[C@@]1(C)F | 310 ± 9 | -2 ± 3 |  |
| C=C1CC(=C)[C@](C)(F)[C@@H]1C | 328 ± 9 | -128 ± 3 |  |

---

C[Si@H]1C=CN[C@@H]2CC=C21

| product | barrier (kJ/mol) | reaction energy (kJ/mol) | kind |
|---|---|---|---|
| C=CC1=CNC=C[SiH]1C | 92 ± 3 | -96 ± 3 | ring opening |
| C#C[SiH](C)/C=C\NC=C | 283 ± 9 | +51 ± 3 |  |
| C[Si@H]1C=C[NH2+][C@@H]2C=C[C-]21 | 287 ± 3 | +254 ± 3 | hydrogen shift |
| C[Si@H]1[C@H]2C=N[C@@H]3CC[C@@]321 | 299 ± 3 | +43 ± 3 |  |
| C.C1=NC2CC=C2[SiH]=C1 | 358 ± 3 | +197 ± 3 | loss of methane |

---

C=C=C(F)NS.C=CNC(O)O

| product | barrier (kJ/mol) | reaction energy (kJ/mol) | kind |
|---|---|---|---|
| OC(O)/N=C/CC/C=C(/F)NS | 92 ± 4 | -183 ± 4 | addition |
| C=C/C(F)=N\S.CC=N.O=CO | 93 ± 4 | -128 ± 4 | loss of formic acid |
| C=C(/C(F)=N\S)C(C)NC(O)O | 97 ± 4 | -211 ± 4 | addition |
| C=CNC(O)O/C(C)=C(\F)NS | 217 ± 4 | -130 ± 4 | addition |